Calculated barriers (electronic energies, gas phase; machine-learned potential, ±2 kJ/mol)

N[C@H]1C=C(O)[C@H]1Cl

| product | barrier (kJ/mol) |
|---|---|
| N/C=C/C(O)=C\Cl | 117 |
| N/C=C\C(O)=C\Cl | 138 |
| N.O=C1C=CC1Cl | 249 |
| N[C@H]1CC(=O)[C@H]1Cl | 299 |
| NC(C=C=O)CCl | 339 |
| N=C/C=C(/O)CCl | 358 |